Computed activation energies (gas phase, no zero-point energy; closed-shell steps only; ±0.03 eV)

Start: C[C@@H]1CC[C@@]12CN(C)O[C@H]2O
→ C=NC[C@]1(C(O)O)CC[C@H]1C: activation energy 2.45 eV
→ C[C@@H]1CC[C@H]1CN(C)OC=O: activation energy 3.73 eV